[1,2] shift of a group: 6 computed examples (gas phase, electronic energies; closed-shell steps only)

barrier in kcal/mol
CC1=CNCP1CO>>C=P1(O)CNC=C1C  69.0 ± 0.6
CCN1C=CSC(F)=C1Cl>>CCC1C=[S+][C-](F)C(Cl)=N1  78.2 ± 2.1
CC(=S)C(N)(C=O)CNN>>CC(=S)[NH2+]/C(=C\[O-])CNN  40.0 ± 0.8
C=C=C[N+](=O)OCO>>C=C=CO/N=[O+]\CO  47.9 ± 0.6
CP1#CC=CO1>>Cc1ccop1  21.0 ± 0.4
CCP(C1=CCO1)C(C)O>>CC=P(O)(CC)C1=CCO1  67.2 ± 0.7